Calculated reaction energies (gas phase, no zero-point energy; products apart; closed-shell steps only; from a machine-learned potential, ±0.4 kcal/mol)

Reactant: C=C1CN1NC
Product: C=N.CC1=NC1
Reaction energy: -11.1 kcal/mol

Reactant: C=C1CN1NC
Product: C=CC/N=N/C
Reaction energy: -29.5 kcal/mol

Reactant: C=C1CN1NC
Product: C=C1[CH-]N1[NH2+]C
Reaction energy: +48.9 kcal/mol

---

Reactant: C[C@@H]1SC[C@@H]2[C@H](F)[C@@H]21
Product: CC1C=C(F)CCS1
Reaction energy: -15.0 kcal/mol

Reactant: C[C@@H]1SC[C@@H]2[C@H](F)[C@@H]21
Product: CC1=CC(F)CCS1
Reaction energy: -19.1 kcal/mol